Calculated reactions, lowest barriers found (electronic energies, gas phase; relative to separate molecules; products apart, ions in contact; closed-shell steps only)

{
  "reactant": "C=CCCOC(=O)[O+](C)C(C)(C)C",
  "reactions_kj_mol": [
    {
      "product": "C=CCCOC(C)=O.C[O+]=C(C)C",
      "barrier": 250,
      "reaction_energy": -59,
      "error": 2
    },
    {
      "product": "C[O+](C(=O)OC1CCC1)C(C)(C)C",
      "barrier": 347,
      "reaction_energy": 5,
      "error": 2
    }
  ]
}

* * *

{
  "reactant": "NC1CC=C(CF)O1",
  "reactions_kj_mol": [
    {
      "product": "NC/C=C\\C(=O)CF",
      "barrier": 218,
      "reaction_energy": 35,
      "error": 2
    },
    {
      "product": "N=CC/C=C(\\O)CF",
      "barrier": 220,
      "reaction_energy": 44,
      "error": 2
    },
    {
      "product": "FCc1ccco1.N",
      "barrier": 274,
      "reaction_energy": 19,
      "error": 2,
      "type": "loss of ammonia"
    },
    {
      "product": "C=CC(CF)OC=N",
      "barrier": 298,
      "reaction_energy": 53,
      "error": 2
    },
    {
      "product": "NC(O)CC=C=CF",
      "barrier": 384,
      "reaction_energy": 123,
      "error": 2
    }
  ]
}

* * *

{
  "reactant": "C[C@@H]1C=C=C(F)S[C@@]1(O)CBr",
  "reactions_kj_mol": [
    {
      "product": "CC(C=C=C(F)S)C(=O)CBr",
      "barrier": 127,
      "reaction_energy": -46,
      "error": 3
    },
    {
      "product": "C#CC(F)=S.C/C=C(\\O)CBr",
      "barrier": 151,
      "reaction_energy": 57,
      "error": 3,
      "type": "retro-[4+2] cycloaddition"
    },
    {
      "product": "C/C=C\\C#CF.OC(=S)CBr",
      "barrier": 162,
      "reaction_energy": 90,
      "error": 3,
      "type": "retro-[4+2] cycloaddition"
    },
    {
      "product": "C/C(=C/C#CF)C(O)(S)CBr",
      "barrier": 233,
      "reaction_energy": 50,
      "error": 3
    }
  ]
}

* * *

{
  "reactant": "CC#C/C(=C(/C)O)C(C)C",
  "reactions_kj_mol": [
    {
      "product": "CC=C=C(C(C)=O)C(C)C",
      "barrier": 168,
      "reaction_energy": -29,
      "error": 2,
      "type": "[1,5] hydrogen shift"
    }
  ]
}

* * *

{
  "reactant": "C=CBOC.FC1(Cl)CCS1",
  "reactions_kj_mol": [
    {
      "product": "C=CB(OC)SC(F)(Cl)CC",
      "barrier": 228,
      "reaction_energy": -180,
      "error": 4
    },
    {
      "product": "C=CB(OC)SCCC(F)Cl",
      "barrier": 248,
      "reaction_energy": -189,
      "error": 9
    }
  ]
}

* * *

{
  "reactant": "CC1(C(=O)NO)CS1",
  "reactions_kj_mol": [
    {
      "product": "C/C(=C/S)C(=O)NO",
      "barrier": 240,
      "reaction_energy": 3,
      "error": 9
    },
    {
      "product": "C=C(CS)C(=O)NO",
      "barrier": 255,
      "reaction_energy": 18,
      "error": 2
    },
    {
      "product": "C[C@@]12S[C@@H]1[C@]2(O)NO",
      "barrier": 331,
      "reaction_energy": 195,
      "error": 2
    }
  ]
}